Computed reactions, easiest found (electronic energies, gas phase; relative to separate molecules)

Reactions of C=CC=C.N#CC1=CCC1
* N#C[C@@]12CC=CC[C@@H]1CC2, barrier 19.9 ± 0.7 kcal/mol, ΔE = -46.2 ± 0.7 kcal/mol
* C=C[C@@H]1CN=C=C2CC[C@@H]21, barrier 46.6 ± 0.8 kcal/mol, ΔE = 23.9 ± 0.7 kcal/mol
* C/C=C\CC1CC=C1C#N, barrier 51.2 ± 2.1 kcal/mol, ΔE = -23.8 ± 0.7 kcal/mol

* * *

Reactions of C=CC=C.NC(=O)C1=CCC1
* NC(=O)[C@@]12CC=CC[C@@H]1CC2, barrier 18.3 ± 0.8 kcal/mol, ΔE = -45.8 ± 0.8 kcal/mol
* C=CC(C)NC(=O)C1=CCC1, barrier 64.7 ± 0.8 kcal/mol, ΔE = -17.7 ± 0.8 kcal/mol